Calculated reaction energies (electronic energies, gas phase; relative to separate molecules; products apart, ions in contact; closed-shell steps only; from a machine-learned potential)

reactant: C=C=CONOC
product: C=C(C)C=O.N=O
reaction energy: -171 ± 2 kJ/mol

reactant: NC1(O)CN=N1
product: C=C(N)O.N#N
reaction energy: -245 ± 2 kJ/mol

reactant: NC1(O)CN=N1
product: C=N/N=C(/N)O
reaction energy: -120 ± 2 kJ/mol

reactant: NC1(O)CN=N1
product: C=N/N=C(\N)O
reaction energy: -115 ± 2 kJ/mol

reactant: NC1(O)CN=N1
product: N.O=C1CN=N1
reaction energy: 43 ± 2 kJ/mol

reactant: CC1=CC(C)C1
product: C=C(C)/C=C/C
reaction energy: -44 ± 1 kJ/mol

reactant: CC1=CC(C)C1
product: C=C(C)/C=C\C
reaction energy: -28 ± 1 kJ/mol

reactant: CCCB(CC)CCN
product: C=CC.CCBCCN
reaction energy: 137 ± 3 kJ/mol

reactant: CCCB(CC)CCN
product: C=C.CCCBCCN
reaction energy: 150 ± 3 kJ/mol

reactant: CCCB(CC)CCN
product: CCCCB(C)CCN
reaction energy: -10 ± 3 kJ/mol

reactant: CCCB(CC)CCN
product: C=N.CCCB(C)CC
reaction energy: 82 ± 3 kJ/mol

reactant: C=C=CC(O)=S.C=CP(C)C
product: C=C1C=C(O)SCC1P(C)C
reaction energy: -193 ± 3 kJ/mol

reactant: C=C=CC(O)=S.C=CP(C)C
product: C=C=CC(=O)SC(C)P(C)C
reaction energy: -116 ± 3 kJ/mol

reactant: CCC(CN(C)CBr)N(C)N
product: CC.CN(N)/C=C/N(C)CBr
reaction energy: 80 ± 3 kJ/mol

reactant: CC(C)=NCBr.CNSC#N
product: CN(SC#N)C(C)(C)NCBr
reaction energy: -71 ± 3 kJ/mol

reactant: CC(C)=NCBr.CNSC#N
product: CNS/C=N/C(C)(C)/N=C\Br
reaction energy: -29 ± 3 kJ/mol

reactant: CC(C)=NCBr.CNSC#N
product: CNS/C=N/C(C)(C)/N=C/Br
reaction energy: -29 ± 3 kJ/mol

reactant: CC(C)=NCBr.CNSC#N
product: C=C(C)N(CBr)C(=N)SNC
reaction energy: -51 ± 3 kJ/mol

reactant: CC(C)=NCBr.CNSC#N
product: CNSC(=N)C/C(C)=N\CBr
reaction energy: -60 ± 3 kJ/mol

reactant: C=C(N)SN.O=c1o[nH]cc1O
product: CC(=N)SN.O=c1o[nH]cc1O
reaction energy: -40 ± 4 kJ/mol

reactant: C=C(N)SN.O=c1o[nH]cc1O
product: NS[C@@H](N)C[C@]1(O)C=NOC1=O
reaction energy: -93 ± 4 kJ/mol

reactant: C=C(N)SN.O=c1o[nH]cc1O
product: N=C(CC1(O)CNOC1=O)SN
reaction energy: -94 ± 4 kJ/mol

reactant: C=C(N)SN.O=c1o[nH]cc1O
product: N=C(C[C@@H]1NOC(=O)[C@H]1O)SN
reaction energy: -94 ± 4 kJ/mol

reactant: C=C(N)SN.O=c1o[nH]cc1O
product: C=C(N)SN[C@@H]1NOC(=O)[C@H]1O
reaction energy: -43 ± 4 kJ/mol

reactant: C/C(CBr)=C(/F)OC(C)N
product: C=C(C)C(=O)F.CC=[NH2+].[Br-]
reaction energy: -19 ± 3 kJ/mol

reactant: C/C(CBr)=C(/F)OC(C)N
product: C[C@@H](N)[C@](C)(CBr)C(=O)F
reaction energy: -88 ± 3 kJ/mol

reactant: C/C(CBr)=C(/F)OC(C)N
product: C/C(CBr)=C(\O)F.C=CN
reaction energy: 88 ± 3 kJ/mol

reactant: C/C(CBr)=C(/F)OC(C)N
product: C=CO/C(F)=C(\C)CBr.N
reaction energy: 107 ± 3 kJ/mol

reactant: C=CSCS.O=C1CNN1F
product: C=CSCSC(=O)CNNF
reaction energy: -144 ± 3 kJ/mol

reactant: C=CSCS.O=C1CNN1F
product: C=CSCSC1(O)CNN1F
reaction energy: -35 ± 3 kJ/mol

reactant: C=CSCS.O=C1CNN1F
product: O=C1CN(CCSCS)N1F
reaction energy: -90 ± 3 kJ/mol

reactant: CC(C)=C=CO.O=C1CNN1F
product: CC(C)=C(C=O)C1(O)CNN1F
reaction energy: -146 ± 4 kJ/mol

reactant: C/N=N\C(=S)CO
product: C=N/N=C(\S)CO
reaction energy: -65 ± 2 kJ/mol

reactant: C/N=N\C(=S)CO
product: CN1N=C(CO)S1
reaction energy: 2 ± 2 kJ/mol

reactant: C/N=N\C(=S)CO
product: C=NN1SC1CO
reaction energy: 32 ± 2 kJ/mol